[1,3] hydrogen shift, calculated (electronic energies, gas phase; closed-shell steps only; machine-learned potential)

(barrier, reaction energy; kJ/mol)
- C[C@]1(CO)S[C@]1(N)S → C[C@]1(CO)S[C@]1([NH3+])[S-]: 137 ± 2, +72 ± 2
- CCC(N)(O)N(N)C(N)=S → CCC([NH3+])([O-])N(N)C(N)=S: 154 ± 3, +67 ± 3
- C/N=C(/O)OC[SiH2]C → CNC(=O)OC[SiH2]C: 162 ± 2, -90 ± 2
- COC=C=C(F)PC → CO/C=C\C(F)=P\C: 194 ± 2, -70 ± 2
- CC(=N)NC(C)(C)N → C/C(N)=N\C(C)(C)N: 194 ± 2, +17 ± 2
- CSC(=O)C=C(O)O → CSC(=O)CC(=O)O: 223 ± 2, -29 ± 2
- COCC(=S)SC → CO/C=C(/S)SC: 243 ± 2, +36 ± 2
- CON1C(=O)N[C@H](F)[C@@H]1CO → CON1C(O)=N[C@H](F)[C@@H]1CO: 249 ± 3, +72 ± 3
- CC[C@]1(CN)C[C@H]1C=S → CCC1(CN)C/C1=C/S: 272 ± 3, +50 ± 3
- C=CC(=N)NCF → C=C=C(N)NCF: 275 ± 2, +106 ± 2
- CC/N=N/C([SiH3])CF → C/C=N/NC([SiH3])CF: 278 ± 2, -5 ± 2
- C=C(N)C(=O)C(N)CBr → CC(=N)C(=O)C(N)CBr: 299 ± 3, -1 ± 3
- C[C@H]1SCCO[C@@H]1N → C[C-]1SCCOC1[NH3+]: 299 ± 2, +267 ± 2
- C#CC1=NCCC1=O → C#CC1=NCC=C1O: 321 ± 2, +24 ± 2
- COC1CC(O)=C(C)P1 → CO[C@H]1C[C@H](O)C(C)=P1: 361 ± 9, +12 ± 3